Computed barriers for different R in [R][SiH2]Cl with hydrogen fluoride (gas phase, no zero-point energy; reactants and products apart; lowest routes found; from a machine-learned potential)

R = dimethylamino: CN(C)[SiH2]Cl.F → CN(C)[SiH2]F.Cl

| R | barrier (kcal/mol) | reaction energy (kcal/mol) |
|---|---|---|
| methylsulfinyl | 23.8 ± 0.4 | -7.6 ± 0.4 |
| dimethylamino | 25.0 ± 0.4 | -9.8 ± 0.4 |
| trifluoromethoxy | 25.3 ± 0.6 | -12.2 ± 0.6 |
| mercapto | 25.5 ± 0.3 | -9.6 ± 0.3 |
| 4-methoxyphenyl | 26.0 ± 0.8 | -8.0 ± 0.8 |
| trimethylsilyl | 26.2 ± 0.5 | -5.7 ± 0.5 |
| isopropenyl | 26.4 ± 0.4 | -8.2 ± 0.4 |
| 4-chlorophenyl | 26.4 ± 0.7 | -8.1 ± 0.7 |
| phenyl | 26.5 ± 0.6 | -8.1 ± 0.6 |
| silyl | 26.9 ± 0.3 | -6.7 ± 0.3 |
| 2-hydroxyethyl | 27.3 ± 0.4 | -8.4 ± 0.4 |
| methyl | 28.0 ± 0.3 | -8.6 ± 0.3 |
| carboxymethyl | 28.1 ± 0.5 | -8.5 ± 0.5 |
| H | 28.2 ± 0.2 | -8.4 ± 0.2 |
| ethynyl | 28.3 ± 0.3 | -9.3 ± 0.3 |
| propargyl | 28.7 ± 0.4 | -8.5 ± 0.4 |
| allyl | 30.2 ± 0.4 | -8.4 ± 0.4 |